Computed reactions, easiest found (gas phase, electronic energies; products apart, ions in contact; machine-learned potential)

Start: CC(=N)N1CP(F)C1=S
→ CC#N.FP1CN=C1S: barrier 1.72 ± 0.03 eV; ΔE = 0.97 ± 0.03 eV
→ C=PF.CC(=N)N=C=S: barrier 2.50 ± 0.03 eV; ΔE = 0.69 ± 0.03 eV
→ C=C(N)N1CP(F)C1=S: barrier 3.06 ± 0.03 eV; ΔE = 0.29 ± 0.03 eV
→ CC(=N)N1C=PC1=S.F: barrier 3.41 ± 0.03 eV; ΔE = 1.85 ± 0.03 eV

* * *

Start: CSC1(Br)CNC1
→ CSC12C[NH+]1C2.[Br-]: barrier 1.40 ± 0.02 eV; ΔE = 1.23 ± 0.03 eV
→ Br.CSC1=CNC1: barrier 1.61 ± 0.02 eV; ΔE = 0.96 ± 0.02 eV
→ C[S+]1CNC[C-]1Br: barrier 2.28 ± 0.09 eV; ΔE = 1.53 ± 0.02 eV
→ CSC1(CBr)CN1: barrier 2.56 ± 0.02 eV; ΔE = -0.02 ± 0.02 eV